Loss of formaldehyde, calculated reaction energy (gas phase, no zero-point energy; products apart; closed-shell steps only; machine-learned potential, ±0.6 kcal/mol)

reaction energy in kcal/mol
CC/C(C)=C(/SS)C(C)CO → C=O.CC/C(C)=C(\CC)SS: 20
COC/C=C(\CO)C(Cl)SC → C=C[C@H](CO)[C@H](Cl)SC.C=O: 10
CN(CO)[C@H](S)[C@@H](N)P → C=O.CN[C@H](S)[C@@H](N)P: 21
OCC1C=C2CC=C(O2)O1 → C1=CC2CC=C(O1)O2.C=O: -6
CS(=O)(=O)C1=NOCC1 → C#CN=S(C)(=O)O.C=O: 45
CC(C#CCO)CO → C=O.CC=C=CCO: 20
C=CC(CO)CCO → C=CC(C)CO.C=O: 18
C=C=CC(F)C(=O)OC → C=C=CC(F)[C]O.C=O: 83
O=NSCO → C=O.ON=S: 24
C[Si](C)(C)C1=NOCC1 → C=C=N[Si](C)(C)C.C=O: -4
C[C@H]1[C@H](S)[C@@]1(CF)[C@@H](F)C=O → C=O.CC(C=S)/C(=C/F)CF: 24
S=C1C/C(=C/S)SCO1 → C=O.S=C1CC(=S)C1S: 43
CC/C(CCO)=C(\C)Br → C=O.CC/C(C)=C(\C)Br: 19
CNC(C=O)C=O → C=O.CNC=C=O: 34
CCOC(=N)C(C)OC → C/C=C(/N)OCC.C=O: 26